Loss of ethanol, calculated barrier and reaction energy (gas phase, electronic energies; products apart; closed-shell steps only; ±0.03 eV)

barrier, reaction energy in eV
- CCO/C(C)=C(\C)F → C=C=C(C)F.CCO: 3.54, +1.46
- C=C[C@@](OCC)([SiH2]C)[C@H](C)Cl → C=C=C([SiH2]C)C(C)Cl.CCO: 3.14, +0.79
- NSOC(O)(O)CCO → CCO.NSOC(=O)O: 3.59, +0.09
- CCOC(F)(CCl)CSC → CCO.CS/C=C(/F)CCl: 3.23, +1.23
- CCOC(C)(CN)CO → C=C(CN)CO.CCO: 2.85, +0.81
- CCOC/N=C(\C)C(C)Cl → C=NC(=C)C(C)Cl.CCO: 2.33, +0.92